[1,3] hydrogen shift: 4 computed examples (gas phase, electronic energies; closed-shell steps only; ±0.8 kcal/mol)

(barrier, reaction energy; kcal/mol)
CC(C)ONC(N=N)OCCl>>CC(C)ON/C(=N\N)OCCl  66.1  -11.7
O=C1N[C@@H](CCl)[C@@H]1C1CCC1>>OC1=N[C@@H](CCl)[C@@H]1C1CCC1  62.9  14.8
CC(=O)C1CC(=O)N1>>CC(=O)C1CC(O)=N1  65.5  14.8
O=C1N[C@@H](OC(F)(F)F)[C@H]1Br>>OC1=N[C@@H](OC(F)(F)F)[C@H]1Br  65.5  15.1